[1,2] shift of a group, calculated (gas phase, no zero-point energy; closed-shell steps only)

barrier in kJ/mol
C/N=C(\C)C(SC)SC | C/N=C(\C)[CH-][S+](C)SC | 261 ± 9
CC1=C(F)ONC1(C)F | CC1=C(F)[NH+]([O-])C1(C)F | 320 ± 9
CC#CC(C[N+](=O)[O-])(OC)OC | CC#CC(CON=O)(OC)OC | 288 ± 4
S[C@@H]1PCO[C@@H]1CCl | C=[PH]1OC(CCl)C1S | 368 ± 9
[C]1SCC[SiH2]C2C=C12 | S=C1CC[SiH2]C2C=C12 | 148 ± 9
C=C1CCC(Cl)=C=C1C | C=C1CCC([C]Cl)=C1C | 185 ± 3
C[C@@H]1ON[C@@H]2CNC[C@H]1C2 | CC1C2CNCC(C2)[NH+]1[O-] | 241 ± 9
COC(C)(OC)[N+](=O)[O-] | COC(C)(OC)ON=O | 123 ± 3
S[C@@H]1PCO[C@@H]1CCl | S[PH]1=CC(CCl)OC1 | 294 ± 9
C[C@@H]1C(F)=C2C[C@@H]1O2 | C[C@H]1[C@@H]2C[C@@]1(F)[C]O2 | 40 ± 2